Computed reactions, easiest found (gas phase, no zero-point energy)

Start: FC(F)(F)c1ccc([C@H]2[C@@H]3C=C[C@@H]32)cc1
1. FC(F)(F)c1ccc(C2C=CC=C2)cc1; ΔE = -1.95 ± 0.05 eV   Ea = 1.29 ± 0.10 eV
2. FC(F)(F)c1ccc(C2=CCC=C2)cc1; ΔE = -2.15 ± 0.05 eV   Ea = 3.08 ± 0.05 eV

Start: C1=C[C@H]2[C@@H]1[C@@H]2C1CCC1
1. C1=CC(C2CCC2)C=C1; ΔE = -1.98 ± 0.02 eV   Ea = 1.25 ± 0.09 eV
2. C1=C/C(=C\C2CCC2)C1; ΔE = -0.81 ± 0.02 eV   Ea = 2.69 ± 0.09 eV
3. C1=CC(C2CCC2)=CC1; ΔE = -2.08 ± 0.02 eV   Ea = 3.09 ± 0.02 eV
4. C1=CC(CC2CCC2)=C1; ΔE = 0.71 ± 0.02 eV   Ea = 3.24 ± 0.09 eV
5. C1=CC(C=C2CCC2)C1; ΔE = -0.70 ± 0.02 eV   Ea = 3.27 ± 0.02 eV

Start: CC(=O)N[C@H]1[C@@H]2C=C[C@@H]21
1. CC(=O)NC1C=CC=C1; ΔE = -1.96 ± 0.03 eV   Ea = 1.24 ± 0.10 eV
2. C/C(O)=N\[C@H]1[C@@H]2C=C[C@@H]21; ΔE = 0.44 ± 0.03 eV   Ea = 1.89 ± 0.03 eV
3. CC(=O)N/C=C1\C=CC1; ΔE = -0.96 ± 0.03 eV   Ea = 2.50 ± 0.09 eV
4. CC(=O)NC1=CCC=C1; ΔE = -2.20 ± 0.03 eV   Ea = 2.77 ± 0.03 eV
5. CC(=O)/N=C/C1C=CC1; ΔE = -0.61 ± 0.03 eV   Ea = 2.84 ± 0.03 eV

Start: C=CC[C@H]1[C@@H]2C=C[C@@H]21
1. C=CCC1C=CC=C1; ΔE = -1.97 ± 0.01 eV   Ea = 1.26 ± 0.09 eV
2. C=CC/C=C1\C=CC1; ΔE = -0.80 ± 0.01 eV   Ea = 2.75 ± 0.09 eV
3. C=CCC1=CCC=C1; ΔE = -2.07 ± 0.01 eV   Ea = 3.09 ± 0.02 eV
4. C=CCCC1=CC=C1; ΔE = 0.72 ± 0.01 eV   Ea = 3.29 ± 0.09 eV

Start: Clc1ccc([C@H]2[C@@H]3C=C[C@@H]32)cc1
1. Clc1ccc(C2C=CC=C2)cc1; ΔE = -1.95 ± 0.04 eV   Ea = 1.28 ± 0.10 eV
2. Clc1ccc(/C=C2\C=CC2)cc1; ΔE = -0.90 ± 0.04 eV   Ea = 2.45 ± 0.09 eV
3. Clc1ccc(CC2=CC=C2)cc1; ΔE = 0.72 ± 0.04 eV   Ea = 3.07 ± 0.09 eV
4. Clc1ccc(C2=CCC=C2)cc1; ΔE = -2.15 ± 0.04 eV   Ea = 3.08 ± 0.04 eV

Start: C1=C[C@H]2[C@@H]1[C@H]2c1ccccc1
1. C1=CC(c2ccccc2)C=C1; ΔE = -2.00 ± 0.02 eV   Ea = 1.21 ± 0.09 eV